Lowest calculated barriers found (gas phase, no zero-point energy; products apart; closed-shell steps only)

reactant: C[Si@H](CCl)N[C@@H](N)O
product: C[SiH](CCl)NC=N.O
reaction energy: 0.27 ± 0.02 eV
barrier: 1.99 ± 0.02 eV

reactant: C[Si@H](CCl)N[C@@H](N)O
product: C[SiH](CCl)/N=C/N.O
reaction energy: 0.35 ± 0.02 eV
barrier: 2.19 ± 0.03 eV

---

reactant: CCN(C)COC(=O)OC
product: CCN(C)C=O.COC=O
reaction energy: 0.20 ± 0.03 eV
barrier: 3.20 ± 0.03 eV

reactant: CCN(C)COC(=O)OC
product: C=NCC.COC(=O)OC
reaction energy: 0.85 ± 0.03 eV
barrier: 3.92 ± 0.03 eV

reactant: CCN(C)COC(=O)OC
product: CCN(CO)CC(=O)OC
reaction energy: 0.25 ± 0.03 eV
barrier: 4.44 ± 0.03 eV

reactant: CCN(C)COC(=O)OC
product: C=O.CCN(C)CO[C]O
reaction energy: 3.06 ± 0.03 eV
barrier: 4.79 ± 0.03 eV

---

reactant: C/C=C/C1(C)SC1=O
product: C/C=C/C(C)=S.[C-]#[O+]
reaction energy: -0.07 ± 0.02 eV
barrier: 1.34 ± 0.02 eV

reactant: C/C=C/C1(C)SC1=O
product: CC1=CC(C)OC1=S
reaction energy: -0.84 ± 0.02 eV
barrier: 1.43 ± 0.09 eV

reactant: C/C=C/C1(C)SC1=O
product: C=C(/C=C/C)C(O)=S
reaction energy: -0.09 ± 0.02 eV
barrier: 2.00 ± 0.02 eV

reactant: C/C=C/C1(C)SC1=O
product: C=C/C=C(\C)C(=O)S
reaction energy: -0.37 ± 0.02 eV
barrier: 2.14 ± 0.02 eV

reactant: C/C=C/C1(C)SC1=O
product: C/C=C/C(=O)C(C)=S
reaction energy: -0.11 ± 0.02 eV
barrier: 2.15 ± 0.02 eV

reactant: C/C=C/C1(C)SC1=O
product: CC=C=C(C)C(O)=S
reaction energy: 0.26 ± 0.02 eV
barrier: 2.21 ± 0.02 eV